Computed reactions, easiest found (electronic energies, gas phase; products apart; ±0.6 kcal/mol)

reaction, barrier, reaction energy (kcal/mol)
CNC1(/C=C/N)NCO1 >> C=O.CNC(=N)/C=C/N  19.4  -2.6
CNC1(/C=C/N)NCO1 >> C=N.CNC(=O)/C=C/N  32.1  -15.6
CNC1(/C=C/N)NCO1 >> C=N.NC/C=C1/NCO1  61.6  29.3